Computed reactions and barriers (gas phase, electronic energies; products apart; closed-shell steps only; machine-learned potential)

C[SiH2]OC=[C:4]=C(C)[O:3][CH2:2][CH3:1] → C[SiH2]O/C=[CH:4]/C(C)=[O:3].[CH2:1]=[CH2:2] (loss of ethylene): broken C1–H5, C2–O3; formed C4–H5; reaction energy -9.7 ± 0.7 kcal/mol   activation energy 47.0 ± 0.7 kcal/mol

C[SiH2]OC=[C:4]=C(C)[O:3][CH2:2][CH3:1] → C[SiH2]O/C=[CH:4]\C(C)=[O:3].[CH2:1]=[CH2:2] (loss of ethylene): broken C1–H5, C2–O3; formed C4–H5; reaction energy -6.4 ± 0.7 kcal/mol   activation energy 47.6 ± 0.7 kcal/mol

C[SiH2]OC=[C:3]=C(C)[O:2][CH2:1]C → C[SiH2]O/C=[C:3](/C(C)=[O:2])[CH2:1]C ([1,3] shift of a group): broken C1–O2; formed C1–C3; reaction energy -38.5 ± 0.7 kcal/mol   activation energy 62.1 ± 0.7 kcal/mol

CCOC(=C=[CH:2][O:3][SiH2]C)[CH3:1] → CCOC(C#[CH:2])=[CH2:1].C[SiH2][OH:3] (fragmentation): broken C1–H4, C2–O3; formed O3–H4; reaction energy 15.1 ± 0.7 kcal/mol   activation energy 66.4 ± 0.7 kcal/mol

CC[O:1][C:2](=C=CO[SiH2]C)[CH3:3] → CC[OH:1].C[SiH2]OC=C=[C:2]=[CH2:3] (loss of ethanol): broken O1–C2, C3–H4; formed O1–H4; reaction energy 29.6 ± 0.7 kcal/mol   activation energy 82.3 ± 0.7 kcal/mol

---

C1[C@@H]2[C@@H:2]([OH:1])[C@H:3]1[NH:5][O:4]2 → C(C([CH:2]=[O:1])[OH:4])[CH:3]=[NH:5] (rearrangement): broken O1–H6, C2–C3, O4–N5; formed O4–H6; reaction energy -49.5 ± 0.5 kcal/mol   activation energy 34.2 ± 0.5 kcal/mol

[OH:1][C@H:2]1[C@@H:3]2[CH2:4][C@H:5]1[O:6][NH:7]2 → [CH2:4]=[CH:5][OH:6].[O:1]=[CH:2][CH:3]=[NH:7] (fragmentation): broken O1–H8, C2–C5, C3–C4, O6–N7; formed O6–H8; reaction energy -22.1 ± 0.5 kcal/mol   activation energy 65.0 ± 0.5 kcal/mol

---

CO/N=C(\F)[C:1](C)([NH2:2])[O:3]C → CO/N=C(\F)[C:1](C)=[NH:2].C[OH:3] (loss of methanol): broken C1–O3, N2–H4; formed O3–H4; reaction energy 12.4 ± 0.7 kcal/mol   activation energy 54.2 ± 0.7 kcal/mol

CO/[N:1]=C(\F)[C:2](C)(N)[O:3][CH3:4] → CO[NH:1]/C(F)=[C:2](/C)N.[O:3]=[CH2:4] (loss of formaldehyde): broken C2–O3, C4–H5; formed N1–H5; reaction energy 26.4 ± 0.7 kcal/mol   activation energy 55.7 ± 0.7 kcal/mol

CO/[N:1]=[C:2](\F)[C:3](C)(OC)[NH2:4] → CO[C:3](C)=[NH:4].CO[NH:1][C:2]F (fragmentation): broken C2–C3, N4–H5; formed N1–H5; reaction energy 44.4 ± 0.7 kcal/mol   activation energy 57.0 ± 0.7 kcal/mol

CO/N=C(\F)[C:1](N)([CH3:2])[O:3]C → CO/N=C(\F)[C:1](N)=[CH2:2].C[OH:3] (loss of methanol): broken C1–O3, C2–H4; formed O3–H4; reaction energy 14.9 ± 0.7 kcal/mol   activation energy 58.9 ± 0.7 kcal/mol

CO/N=[C:1](\[F:2])[C:3](C)(OC)[NH2:4] → CO[C:3](C)=[NH:4].CO[N+]#[C-:1].[FH:2] (fragmentation): broken C1–F2, C1–C3, N4–H5; formed F2–H5; reaction energy 44.7 ± 0.7 kcal/mol   activation energy 61.9 ± 0.7 kcal/mol

COC(C)(/[C:2](F)=[N:1]/OC)[NH2:3] → CO[C@]1(C)[C@:2](F)([NH:1]OC)[NH:3]1 (rearrangement): broken N3–H4; formed N1–H4, C2–N3; reaction energy 21.6 ± 0.7 kcal/mol   activation energy 70.9 ± 0.7 kcal/mol

---

N[CH:2](C(O)=[CH2:1])[CH2:3][OH:4] → N/[CH:2]=C(/O)[CH3:1].[CH2:3]=[O:4] (loss of formaldehyde): broken C2–C3, O4–H5; formed C1–H5; reaction energy 23.9 ± 0.5 kcal/mol   activation energy 46.6 ± 0.5 kcal/mol

NC(CO)C(=[CH2:1])[OH:2] → NC(CO)C([CH3:1])=[O:2] ([1,3] hydrogen shift): broken O2–H3; formed C1–H3; reaction energy -10.7 ± 0.5 kcal/mol   activation energy 60.5 ± 0.5 kcal/mol

C=[C:1]([OH:2])[CH:3](N)CO → C=[C:1]=[C:3](N)CO.[OH2:2] (loss of water): broken C1–O2, C3–H4; formed O2–H4; reaction energy 30.0 ± 0.5 kcal/mol   activation energy 90.4 ± 0.5 kcal/mol

NC([C:2](O)=[CH2:1])[CH2:3][OH:4] → N[C@H]1[C@@:2](O)([CH2:1][OH:4])[CH2:3]1 (rearrangement): broken C3–O4; formed C1–O4, C2–C3; reaction energy 13.6 ± 0.5 kcal/mol   activation energy 93.3 ± 0.5 kcal/mol

C=C(O)[CH:1](N)[CH2:2][OH:3] → C=C(O)[CH2:1]N.[CH2:2]=[O:3] (loss of formaldehyde): broken C1–C2, O3–H4; formed C1–H4; reaction energy 22.2 ± 0.5 kcal/mol   activation energy 96.8 ± 0.5 kcal/mol

C=[C:1]([OH:2])[CH:3](N)CO → C=[C:1]=[O:2].N[CH2:3]CO (loss of ketene): broken C1–C3, O2–H4; formed C3–H4; reaction energy 20.0 ± 0.5 kcal/mol   activation energy 99.3 ± 0.5 kcal/mol

---

CCC(=[O:1])[CH:2](CC)[O:3][CH3:4] → CC/C([OH:1])=[CH:2]/CC.[O:3]=[CH2:4] (loss of formaldehyde): broken C2–O3, C4–H5; formed O1–H5; reaction energy 21.0 ± 0.4 kcal/mol   activation energy 61.1 ± 0.4 kcal/mol

CCC(=[O:1])[CH:2](CC)OC → CC/C([OH:1])=[C:2](/CC)OC ([1,3] hydrogen shift): broken C2–H3; formed O1–H3; reaction energy 12.9 ± 0.4 kcal/mol   activation energy 72.1 ± 0.4 kcal/mol

---

C[NH:1][C@@H:2]1[C@@H](F)[O:3]1 → C/[N:1]=[CH:2]/C(F)[OH:3] (rearrangement): broken N1–H4, C2–O3; formed O3–H4; reaction energy -18.5 ± 0.4 kcal/mol   activation energy 18.2 ± 0.5 kcal/mol